Calculated start, saddle point and product (gas phase, no zero-point energy; ±3 kJ/mol)

CNN1COOCC1=S → C=N.SC1=NCOOC1

Start (Å)
C -2.379 0.038 -0.034
N -1.264 0.739 0.614
N -0.043 0.244 0.132
C 0.555 1.077 -0.905
O 1.558 0.371 -1.561
O 2.534 0.090 -0.521
C 1.995 -1.016 0.183
C 0.621 -0.734 0.747
S 0.036 -1.603 2.027
H -3.300 0.401 0.416
H -2.313 -1.044 0.087
H -2.393 0.289 -1.092
H -1.266 0.491 1.602
H 0.933 1.998 -0.462
H -0.201 1.293 -1.659
H 1.949 -1.897 -0.458
H 2.686 -1.195 1.003

Saddle point (Å), 195 kJ/mol above the start
C -2.250 -0.606 -0.214
N -1.674 0.631 -0.299
N 0.093 0.706 0.605
C 0.827 1.568 -0.305
O 1.569 0.872 -1.273
O 2.534 0.111 -0.492
C 1.793 -0.972 0.029
C 0.573 -0.497 0.784
S -0.296 -1.614 1.712
H -3.223 -0.657 0.273
H -1.603 -1.246 0.620
H -2.155 -1.198 -1.118
H -2.043 1.224 0.442
H 1.490 2.195 0.293
H 0.116 2.166 -0.868
H 1.477 -1.650 -0.769
H 2.475 -1.494 0.697

Product (Å), +21 kJ/mol from the start
C -2.800 0.032 -1.338
N -2.423 1.167 -0.912
N 0.169 0.519 0.704
C 0.896 1.274 -0.297
O 1.788 0.499 -1.064
O 2.700 -0.083 -0.092
C 1.964 -1.137 0.482
C 0.658 -0.605 1.025
S -0.134 -1.674 2.174
H -2.626 -0.905 -0.807
H -1.204 -0.885 2.327
H -3.327 -0.027 -2.286
H -1.934 1.060 -0.024
H 1.421 2.091 0.199
H 0.188 1.666 -1.027
H 1.781 -1.936 -0.241
H 2.589 -1.516 1.292

Changing bonds at start, saddle and product (Å; atoms numbered as listed): C1–H11 1.09, 1.23, 4.10; N2–N3 1.40, 1.99, 3.12; S9–H11 3.10, 1.74, 1.34


C/C(=C\Br)C(=C=O)C(N)N → C/C(=C\Br)C(C=O)=C(N)N ([1,3] hydrogen shift)

Start (Å)
C -0.569 1.282 2.087
C 0.169 0.607 0.970
C 1.497 0.622 0.817
Br 2.674 1.506 1.996
C -0.667 -0.109 -0.012
C -1.981 -0.121 0.157
O -3.136 -0.145 0.283
C -0.177 -0.857 -1.236
N 0.556 0.047 -2.114
N 0.738 -1.920 -0.841
H -1.243 2.045 1.695
H -1.174 0.560 2.640
H 0.118 1.755 2.780
H 2.002 0.130 0.005
H -1.070 -1.263 -1.736
H -0.034 0.826 -2.372
H 0.809 -0.431 -2.970
H 0.996 -2.474 -1.648
H 0.278 -2.541 -0.187

Saddle point (Å), 150 kJ/mol above the start
C -0.559 1.305 2.108
C 0.268 0.662 1.036
C 1.605 0.723 0.958
Br 2.701 1.639 2.192
C -0.477 -0.069 0.025
C -1.805 -0.307 -0.143
O -2.956 -0.219 0.165
C -0.015 -0.805 -1.176
N 0.431 -0.085 -2.263
N 0.621 -2.017 -1.005
H -1.229 2.045 1.668
H -1.185 0.559 2.595
H 0.063 1.791 2.853
H 2.175 0.250 0.173
H -1.482 -1.037 -1.311
H -0.045 0.790 -2.394
H 0.602 -0.589 -3.117
H 0.795 -2.571 -1.828
H 0.280 -2.548 -0.222

Product (Å), -81 kJ/mol from the start
C -0.736 1.746 1.229
C 0.218 0.641 0.900
C 1.508 0.610 1.247
Br 2.409 1.996 2.158
C -0.317 -0.512 0.126
C -1.364 -1.304 0.731
O -1.766 -1.167 1.874
C 0.115 -0.762 -1.152
N 0.913 0.111 -1.847
N -0.191 -1.889 -1.885
H -1.148 2.169 0.311
H -1.564 1.335 1.805
H -0.259 2.536 1.803
H 2.152 -0.228 1.030
H -1.840 -2.069 0.089
H 1.299 0.859 -1.296
H 1.576 -0.316 -2.473
H -0.364 -1.715 -2.862
H -0.852 -2.522 -1.472

Changing bonds at start, saddle and product (Å; atoms numbered as listed): C8–H15 1.10, 1.49, 2.66; C6–H15 2.39, 1.41, 1.11


C1CC2(CCO2)CN1 → C=C1CCNC1.C=O (retro-[2+2] cycloaddition)

Start (Å)
C 1.641 -0.009 -1.409
C 0.567 0.968 -0.867
C -0.217 0.140 0.142
C -0.995 0.782 1.295
C -2.189 -0.007 0.751
O -1.452 -0.386 -0.432
C 0.736 -1.002 0.464
N 1.376 -1.327 -0.806
H 1.637 -0.088 -2.494
H 2.635 0.315 -1.102
H 1.019 1.830 -0.375
H -0.107 1.331 -1.640
H -0.654 0.527 2.295
H -1.103 1.859 1.203
H -3.083 0.559 0.500
H -2.463 -0.881 1.346
H 1.498 -0.655 1.170
H 0.225 -1.863 0.890
H 0.685 -1.804 -1.376

Saddle point (Å), 237 kJ/mol above the start
C 1.669 -0.051 -1.307
C 0.665 0.994 -0.778
C 0.086 0.346 0.409
C -0.969 0.881 1.201
C -2.100 -0.109 0.404
O -1.711 -0.252 -0.856
C 0.748 -0.975 0.597
N 1.262 -1.338 -0.721
H 1.680 -0.121 -2.390
H 2.677 0.185 -0.967
H 1.082 1.973 -0.536
H -0.199 1.137 -1.444
H -0.969 0.613 2.252
H -1.192 1.926 1.012
H -3.113 0.295 0.566
H -1.976 -1.003 1.041
H 1.582 -0.832 1.297
H 0.083 -1.727 1.020
H 0.451 -1.654 -1.245

Product (Å), +41 kJ/mol from the start
C 1.622 0.128 -1.227
C 0.610 1.138 -0.661
C 0.238 0.526 0.670
C -0.490 1.089 1.633
C -2.511 -0.745 -0.279
O -1.924 -1.118 -1.265
C 0.836 -0.870 0.699
N 1.244 -1.176 -0.674
H 1.639 0.091 -2.314
H 2.628 0.371 -0.879
H 1.006 2.148 -0.560
H -0.268 1.179 -1.307
H -0.710 0.560 2.551
H -0.867 2.099 1.542
H -3.165 0.138 -0.297
H -2.423 -1.272 0.681
H 1.721 -0.873 1.339
H 0.148 -1.625 1.080
H 0.423 -1.500 -1.172

Bond lengths, start to saddle to product (Å; atoms in order): C3–O6 1.46, 2.28, 3.33; C4–C5 1.53, 1.70, 3.33